COC(=O)CCO with 6 partners: lowest computed barriers found (gas phase, electronic energies; reactants and products apart; closed-shell steps only; from a machine-learned potential)

| partner | products | barrier (kcal/mol) | reaction energy (kcal/mol) |
|---|---|---|---|
| formonitrile oxide | COC1(CCO)OC=NO1 | 25.0 ± 0.7 | -23.8 ± 0.7 |
| ethanol | CCOC(O)(CCO)OC | 39.9 ± 0.4 | 3.5 ± 0.4 |
| silane | COC(=O)CCO[SiH3].[H][H] | 41.2 ± 0.6 | -14.3 ± 0.6 |
| hydroxylamine | COC(O)(CCO)ON | 42.6 ± 0.7 | 2.4 ± 0.6 |
| phenol | CO.O=C(CCO)Oc1ccccc1 | 45.6 ± 0.6 | 7.4 ± 0.6 |
| imidazole | COC(O)(CCO)n1ccnc1 | 48.7 ± 0.8 | 1.8 ± 0.8 |